Easiest reactions found, calculated (gas phase, electronic energies; reactants and products apart; closed-shell steps only; from a machine-learned potential)

Start: CC(C)(S)C(=O)C(N)O

| product | barrier (kcal/mol) | reaction energy (kcal/mol) | kind |
|---|---|---|---|
| CC1(C)S[C@@]1(O)[C@@H](N)O | 38.7 ± 0.6 | 6.2 ± 0.6 |  |
| CC(C)(S)C(=O)C=N.O | 60.3 ± 0.6 | 15.3 ± 0.6 | loss of water |
| CC(C)(S)[C@@]1(O)N[C@@H]1O | 66.6 ± 0.6 | 23.3 ± 0.6 |  |
| CC(C)(S)C=O.NC=O | 75.0 ± 0.6 | 4.4 ± 0.6 |  |
| CC(C)(S)/C(O)=C(/N)O | 75.7 ± 0.6 | 10.4 ± 0.6 | [1,3] hydrogen shift |
| CC1(C)S[C@@]1(O)[C@H](N)O | 84.2 ± 0.7 | 6.9 ± 0.6 |  |

* * *

Start: CC1OC=CC1(F)F

| product | barrier (kcal/mol) | reaction energy (kcal/mol) | kind |
|---|---|---|---|
| Cc1occc1F.F | 56.8 ± 0.6 | 8.6 ± 0.6 | loss of hydrogen fluoride |
| C[C@@H]1O[C@H](F)C=C1F | 59.6 ± 0.6 | 5.5 ± 0.6 | [1,3] shift of a group |
| C[C@@H]1[C@H](C=O)C1(F)F | 65.3 ± 2.1 | 19.3 ± 0.6 | [1,3] shift of a group |
| C[C@@H]1[C@@H](C=O)C1(F)F | 66.5 ± 2.1 | 18.0 ± 0.6 | [1,3] shift of a group |
| C=CC(F)(F)CC=O | 76.6 ± 0.6 | 7.3 ± 0.6 |  |

* * *

Start: C=C/C(C)=C(\C=C)CO

| product | barrier (kcal/mol) | reaction energy (kcal/mol) | kind |
|---|---|---|---|
| CC1=CCCC=C1CO | 29.6 ± 0.4 | -22.2 ± 0.4 | ring closure (ring of 6) |

* * *

Start: CC1=C(F)OC1.O/N=C/S

| product | barrier (kcal/mol) | reaction energy (kcal/mol) | kind |
|---|---|---|---|
| C[C@@H]1CO[C@@]1(F)[C@@H](S)N=O | 30.6 ± 0.8 | -20.5 ± 0.7 | addition |
| C=C1COC1(F)N(O)CS | 33.4 ± 0.7 | -17.3 ± 0.7 | addition |
| C[C@@H]1CO[C@@]1(F)O/N=C/S | 39.0 ± 0.7 | -36.4 ± 0.7 | addition |
| C=C1CO[C@@]1(F)[C@H](S)NO | 39.8 ± 0.7 | -18.0 ± 0.7 | addition |